[SiH3]CS with 9 partners: lowest calculated barriers found (electronic energies, gas phase; reactants and products apart; from a machine-learned potential, ±0.5 kcal/mol)

| partner | products | barrier (kcal/mol) | reaction energy (kcal/mol) |
|---|---|---|---|
| cyclopentadiene | [SiH3]CSC1C=CCC1 | 28 | -20 |
| 1,3-butadiene | C/C=C\CSC[SiH3] | 30 | -22 |
| hydrogen fluoride | F[SiH2]CS.[H][H] | 32 | -29 |
| dimethylamine | C[SiH2]N(C)C.S | 36 | -26 |
| methylamine | CN[SiH2]CS.[H][H] | 37 | -9 |
| hydrazine | NN[SiH2]CS.[H][H] | 39 | -8 |
| pyridine | SC[SiH2]C1C=CCN=C1 | 42 | 1 |
| ammonia | N[SiH2]CS.[H][H] | 43 | -8 |
| methanethiol | CS[SiH2]CS.[H][H] | 48 | -11 |